Calculated reactions, lowest barriers found (electronic energies, gas phase; products apart; ±0.4 kcal/mol)

From C#CCC(=O)CC(O)CC
- C#CCC(=C)O.CCC=O: barrier 41.7 kcal/mol   ΔE 26.2 kcal/mol
- CCC(O)Cc1ccco1: barrier 62.1 kcal/mol   ΔE -28.4 kcal/mol
- C#C/C=C(\O)CC(O)CC: barrier 69.5 kcal/mol   ΔE 4.0 kcal/mol  ([1,3] hydrogen shift)
- C#CC=C=O.CCC(C)O: barrier 83.5 kcal/mol   ΔE 28.9 kcal/mol
- C#CCC(=O)CC=O.CC: barrier 92.3 kcal/mol   ΔE 17.6 kcal/mol  (loss of ethane)